Computed reactions and their energies (electronic energies, gas phase; reactants and products apart; closed-shell steps only; from a machine-learned potential)

**C=C1C=CCC1(C#N)SC**
- C=S.CC1=C(C#N)CC=C1: reaction energy +76 ± 3 kJ/mol
- C=C1C=CCC1=C=N.C=S: reaction energy +204 ± 3 kJ/mol


**C#CC#CN.NC1=C2CC12S**
- NC#CC1=CC12CC(S)=C2N: reaction energy -218 ± 3 kJ/mol


**C=C=NC1=COC1=C=C**
- C=C=C=C(C=O)N=C=C: reaction energy -91 ± 3 kJ/mol


**COC1CC(=O)C(=O)O1**
- CO.O=C1C=COC1=O: reaction energy +94 ± 2 kJ/mol
- COC(=O)CC(=O)C=O: reaction energy +1 ± 2 kJ/mol
- COC1C=C(O)C(=O)O1: reaction energy -4 ± 2 kJ/mol
- COC(=O)C(=O)CC=O: reaction energy +12 ± 2 kJ/mol
- COC(C=C=O)OC=O: reaction energy +79 ± 2 kJ/mol